[1,4] shift of a group: 6 computed examples (gas phase, electronic energies; closed-shell steps only; from a machine-learned potential)

barrier in kcal/mol
- COC([O-])(F)Cc1ccc(C(F)(F)F)cc1 → COC1C=C(C(F)(F)F)[CH-]C=C1CC(=O)F: 35.5 ± 1.1
- CSSC[N+](=O)[O-] → CS(=O)SCN=O: 52.0 ± 0.5
- CC#CCSSC[N+](=O)[O-] → CC#CCS(=O)SCN=O: 52.1 ± 0.8
- C#CCCSSC[N+](=O)[O-] → C#CCCS(=O)SCN=O: 55.8 ± 0.7
- O=[N+]([O-])CSSCO → O=NCSS(=O)CO: 59.1 ± 0.6
- COC1=[O+]C[B-]1(O)Cl → C[OH+][B-]1(Cl)COC1=O: 68.7 ± 0.6